Computed reactant, transition state and product (electronic energies, gas phase; ±0.6 kcal/mol)

CSN(C)C1(C)[BH2-][NH2+]1 → CS[NH+](C)C1(C)[BH2-]N1 ([1,3] hydrogen shift)

Reactant (Å):
B 1.2 1.2 -1.3
C 0.2 0.9 -0.1
C -0.3 2.0 0.8
N -0.3 1.0 -1.5
N 0.1 -0.5 0.3
C 1.3 -0.9 1.2
S -1.4 -0.9 1.0
C -1.7 -2.4 0.0
H 1.6 2.3 -1.5
H 1.9 0.3 -1.8
H -0.1 2.9 0.3
H 0.3 2.0 1.7
H -1.3 1.8 1.0
H -1.0 1.8 -1.7
H -0.7 0.1 -1.9
H 2.2 -0.7 0.6
H 1.2 -1.9 1.4
H 1.3 -0.3 2.1
H -0.9 -3.1 0.2
H -1.8 -2.2 -1.0
H -2.6 -2.8 0.4

Transition state (Å), 40.2 kcal/mol above it:
B 1.3 1.4 -1.3
C 0.2 1.1 -0.1
C -0.4 2.0 0.9
N -0.2 1.0 -1.5
N 0.1 -0.4 0.2
C 1.2 -1.1 0.8
S -1.4 -0.8 1.0
C -1.8 -2.4 0.1
H 1.6 2.5 -1.4
H 2.1 0.5 -1.6
H -0.2 3.1 0.5
H 0.1 2.0 1.8
H -1.4 1.9 1.0
H -0.9 1.7 -1.8
H -0.2 -0.3 -1.0
H 2.1 -0.8 0.1
H 1.1 -2.1 0.8
H 1.4 -0.7 1.8
H -1.0 -3.1 0.3
H -1.9 -2.2 -0.9
H -2.7 -2.7 0.5

Product (Å), at +28.4 kcal/mol:
B 1.1 1.3 -1.5
C 0.2 1.1 -0.2
C -0.2 2.0 0.9
N -0.4 1.2 -1.5
N 0.0 -0.4 0.1
C 1.2 -0.9 1.0
S -1.6 -0.9 0.8
C -1.7 -2.5 -0.0
H 1.6 2.4 -1.5
H 1.7 0.4 -1.9
H -0.0 3.0 0.6
H 0.4 1.8 1.8
H -1.3 1.9 1.2
H -1.0 2.1 -1.6
H 0.1 -0.8 -0.8
H 2.1 -0.6 0.4
H 1.1 -2.0 1.1
H 1.1 -0.4 1.9
H -0.9 -3.1 0.2
H -1.7 -2.3 -1.1
H -2.6 -2.9 0.3

Bond lengths, start to saddle to product (Å; atoms in order): N4–H15 1.01, 1.40, 2.19; N5–H15 2.41, 1.23, 1.02


C=C(C)N(C)CC=C=O → CC(C)=[N+](C)CC#C[O-] ([1,5] hydrogen shift)

Reactant (Å):
C -0.5 1.9 -0.5
C -0.1 1.1 0.5
C 0.7 1.6 1.6
N -0.4 -0.3 0.5
C 0.6 -1.2 1.1
C -1.1 -0.8 -0.6
C -0.3 -1.0 -1.8
C 0.1 -2.2 -2.3
O 0.4 -3.2 -2.6
H -0.3 3.0 -0.4
H -1.1 1.6 -1.3
H 0.8 2.7 1.6
H 1.8 1.2 1.6
H 0.3 1.3 2.6
H 0.9 -0.8 2.1
H 1.4 -1.3 0.5
H 0.1 -2.1 1.3
H -1.5 -1.8 -0.3
H -2.0 -0.2 -0.8
H 0.1 -0.1 -2.4

Transition state (Å), 40.2 kcal/mol above it:
C -0.4 1.6 -0.7
C -0.0 0.9 0.4
C 1.0 1.4 1.4
N -0.4 -0.4 0.5
C 0.0 -1.3 1.5
C -1.1 -1.0 -0.7
C -0.3 -0.8 -1.9
C 0.6 -1.4 -2.5
O 1.4 -1.9 -3.2
H -0.0 2.6 -0.8
H -1.5 1.6 -1.0
H 1.3 2.4 1.0
H 1.9 0.7 1.4
H 0.6 1.5 2.4
H 0.4 -0.8 2.4
H 0.8 -1.9 1.1
H -0.8 -1.9 1.8
H -1.2 -2.1 -0.4
H -2.1 -0.6 -0.7
H -0.1 0.8 -1.6

Product (Å), at +34.0 kcal/mol:
C -0.5 1.7 -0.8
C -0.1 0.9 0.3
C 0.8 1.5 1.4
N -0.4 -0.4 0.3
C 0.1 -1.4 1.2
C -1.2 -1.0 -0.8
C -0.2 -1.3 -1.9
C 0.9 -1.8 -2.0
O 2.0 -2.3 -2.1
H 0.1 2.6 -0.8
H -1.6 2.0 -0.7
H 0.5 2.5 1.5
H 1.8 1.4 1.0
H 0.7 1.0 2.4
H 0.9 -1.0 1.9
H 0.6 -2.2 0.6
H -0.7 -1.8 1.8
H -1.7 -1.9 -0.4
H -1.9 -0.3 -1.1
H -0.4 1.2 -1.7

Changing bonds at start, saddle and product (Å; atoms numbered as listed): C7–H20 1.08, 1.57, 2.51; C1–H20 2.87, 1.26, 1.09


C=C(C)[C@@H]1C(=O)N[C@H]1C → C=C(C)/C=C/C.N=C=O (retro-[2+2] cycloaddition)

Reactant (Å):
O 0.5 -2.6 -0.7
C 0.8 -1.5 -0.5
N 1.9 -0.8 -0.1
C 1.3 0.5 0.2
C -0.0 -0.1 -0.4
C 1.9 1.6 -0.5
C -1.3 -0.1 0.4
C -2.4 -1.0 -0.2
C -1.5 0.6 1.5
H 2.8 -1.2 0.3
H 1.2 0.7 1.3
H -0.2 0.2 -1.4
H 2.0 1.4 -1.6
H 2.9 1.8 -0.2
H 1.3 2.5 -0.4
H -3.3 -1.0 0.4
H -2.0 -2.1 -0.3
H -2.6 -0.7 -1.2
H -0.8 1.2 1.9
H -2.5 0.5 2.0

Transition state (Å), 50.6 kcal/mol above it:
O 0.4 -2.1 -1.3
C 0.9 -1.3 -0.6
N 1.9 -1.2 0.3
C 1.0 0.9 0.1
C -0.1 0.2 -0.4
C 1.9 1.7 -0.7
C -1.3 -0.1 0.4
C -2.2 -1.3 0.0
C -1.7 0.7 1.4
H 2.5 -2.0 0.2
H 1.1 0.9 1.2
H -0.3 0.4 -1.5
H 1.9 1.4 -1.7
H 2.9 1.6 -0.3
H 1.7 2.7 -0.6
H -3.1 -1.3 0.6
H -1.6 -2.2 0.2
H -2.4 -1.3 -1.0
H -1.1 1.6 1.7
H -2.6 0.5 2.0

Product (Å), at +8.1 kcal/mol:
O 0.9 -2.3 -1.3
C 1.8 -2.1 -0.5
N 2.6 -1.7 0.3
C 0.7 1.1 0.1
C -0.4 0.6 -0.4
C 1.9 1.6 -0.7
C -1.6 0.2 0.4
C -2.3 -1.0 -0.0
C -2.0 0.9 1.5
H 3.3 -2.4 0.6
H 0.8 1.3 1.2
H -0.5 0.4 -1.5
H 1.7 1.4 -1.8
H 2.8 1.1 -0.4
H 2.0 2.7 -0.6
H -3.1 -1.3 0.6
H -1.6 -1.9 -0.1
H -2.7 -0.9 -1.1
H -1.5 1.8 1.8
H -2.8 0.6 2.1

Changing bonds at start, saddle and product (Å; atoms numbered as listed): C2–C5 1.55, 1.81, 3.49; N3–C4 1.47, 2.23, 3.48